Computed reactions and their energies (electronic energies, gas phase; reactants and products apart)

Reactant: FC1=CC1.N
Product: F.NC1=CC1
Reaction energy: -14.6 ± 0.3 kcal/mol

Reactant: FC1=CC1.N
Product: [NH3+]C1C[C-]1F
Reaction energy: 26.4 ± 0.4 kcal/mol

Reactant: COc1ccc(C2=CC2)cc1.O=CO
Product: COc1ccc(C2(OC=O)CC2)cc1
Reaction energy: -34.6 ± 0.6 kcal/mol

Reactant: COc1ccc(C2=CC2)cc1.O=CO
Product: CO[C@@]12C=C[C@@](C3=CC3)(C=C1)O[C@H]2O
Reaction energy: 45.4 ± 0.6 kcal/mol

Reactant: NC1COCO1
Product: N=CCOCO
Reaction energy: 9.4 ± 0.4 kcal/mol

Reactant: NC1COCO1
Product: N/C=C/OCO
Reaction energy: 13.3 ± 0.4 kcal/mol

Reactant: NC1COCO1
Product: NCOCC=O
Reaction energy: 7.3 ± 0.4 kcal/mol

Reactant: NC1COCO1
Product: C1=COCO1.N
Reaction energy: 22.7 ± 0.4 kcal/mol

Reactant: NC1COCO1
Product: C=C(N)OCO
Reaction energy: 3.5 ± 0.4 kcal/mol

Reactant: NC1COCO1
Product: COCOC=N
Reaction energy: 8.3 ± 0.4 kcal/mol

Reactant: CP(C)C1=CC1.N.O
Product: CP(C)C1(N)CC1.O
Reaction energy: -38.3 ± 0.6 kcal/mol

Reactant: CN1CNC1=N.N=c1oocc1Cl
Product: CN(CN)C(=N)/N=c1/oocc1Cl
Reaction energy: -24.2 ± 0.9 kcal/mol

Reactant: BC.FCC1=CC1
Product: CB/C=C(\C)CF
Reaction energy: -71.7 ± 0.5 kcal/mol

Reactant: BC.FCC1=CC1
Product: CBC1C=C1CF.[H][H]
Reaction energy: -1.5 ± 0.5 kcal/mol